Loss of water, calculated (gas phase, electronic energies; products apart; closed-shell steps only)

barrier, reaction energy in kcal/mol
C/C(Cl)=C(\S)CCO>>C=C/C(S)=C(/C)Cl.O  67.4 ± 0.6  10.1 ± 0.6
CON[C@](O)(OC)[C@H]1C[C@@H]1O>>CO/N=C(\OC)[C@H]1C[C@@H]1O.O  54.2 ± 0.8  7.6 ± 0.8
N#CCC(Cl)CCCO>>C=CCC(Cl)CC#N.O  71.4 ± 0.6  11.6 ± 0.6
NC(=O)CCC(Cl)CCO>>C=CC(Cl)CCC(N)=O.O  71.3 ± 0.7  14.8 ± 0.7
C=C1COCC1(C)O>>C=C1COCC1=C.O  69.5 ± 0.3  14.7 ± 0.3
NC(Cl)CCCCO>>C=CCCC(N)Cl.O  72.2 ± 0.6  11.8 ± 0.6
O[C@]12CC[SiH2]C[C@H]1N2>>C1CC2=NC2C[SiH2]1.O  62.7 ± 0.6  23.8 ± 0.6
CC(=O)CCC(Cl)CCO>>C=CC(Cl)CCC(C)=O.O  71.5 ± 0.7  13.7 ± 0.7
CO[C@H](C)O/C(=C\F)[C@H](C)O>>C=C/C(=C/F)OC(C)OC.O  72.5 ± 0.8  13.6 ± 0.8
NCC(CO)CF>>C=C(CN)CF.O  69.9 ± 0.5  11.2 ± 0.5
OC=C=C1CBOC1>>C#CC1=CBOC1.O  64.5 ± 0.6  5.3 ± 0.6
O[C@H]1NNC[C@H]1F>>FC1C=NNC1.O  61.8 ± 0.5  2.4 ± 0.5
CO[C@]1(C)N[C@]1(O)C(=S)Cl>>COC1(C)N=C1C(=S)Cl.O  66.0 ± 0.7  22.1 ± 0.7
C[C@H](O)[C@H](C)C=S>>C=CC(C)C=S.O  70.3 ± 0.5  15.4 ± 0.5